Loss of carbon monoxide, calculated (electronic energies, gas phase; products apart; closed-shell steps only; machine-learned potential, ±0.6 kcal/mol)

reaction energy in kcal/mol
COC1(C(=O)C=O)CC1 → COC1(C=O)CC1.[C-]#[O+]: -3
O=CC1SC1=O → O=C=CS.[C-]#[O+]: 1
C=NC(S)C(=C=O)C=N → C=N/C(S)=C/C=N.[C-]#[O+]: -4
CC12C[BH-]3C[NH+]1C2O3 → CC1CBCN1.[C-]#[O+]: 9
NC(=O)C1CCCCC1 → NC1CCCCC1.[C-]#[O+]: 23
CC#CP1CNOC(=O)[SiH2]1 → CC#CP1CNO[SiH2]1.[C-]#[O+]: -12
C=C1NCC(=O)C1=O → C=NC(=C)C=O.[C-]#[O+]: 16
O=CC1CCCCC1 → C1CCCCC1.[C-]#[O+]: 1
N[C@H]1CC[C@H](CC(=O)O)CC1 → N[C@H]1CC[C@H](CO)CC1.[C-]#[O+]: 28
CC[C@@H]1C[C@@H]1C(=O)Br → CC[C@@H]1C[C@@H]1Br.[C-]#[O+]: 15
CC(=O)NC1CCCCC1 → CNC1CCCCC1.[C-]#[O+]: 28
CSC1(N(C)C=O)CC1 → CNC1(SC)CC1.[C-]#[O+]: 16